Isomers, calculated energies in kJ/mol (electronic energies, gas phase; best shapes found; from a machine-learned potential)

CC[C@]1([C@H](C)Cl)S[C@@H]1C  0
CC/C(=C(/C)Cl)C(C)S  24 ± 3
C=C(Cl)[C@H](CC)[C@H](C)S  27 ± 3

---

CN[C@H]1SCN[C@H]1O  0
CN1CC(O)NCS1  48 ± 2
CN(CC=O)SCN  90 ± 2
C=NC(O)CN(C)S  123 ± 2

---

C[C@@H](S)[C@@H](CN)OC=O  0
C[C@H]1S[C@@H](O)O[C@@H]1CN  12 ± 3
NC[C@@H]1CCS[C@@H](O)O1  30 ± 3
CC(/C=C\N)SC(O)O  54 ± 3
C[C@H]1S[C@@H](O)O[C-]1C[NH3+]  291 ± 3

---

CSN(CF)C(=O)CCl  0
CS/N=C(\CCl)OCF  64 ± 3
[CH2-][SH+]/N=C(\CCl)OCF  281 ± 3

---

B[C@H]1CC[C@H]([SiH3])[C@H]1C  0
BC(=C)[C@H](C)[C@H](C)[SiH3]  40 ± 2
B[C@@](C)([SiH3])[C@@H](C)C=C  52 ± 2
BC[C@H]([SiH3])[C@@H](C)C=C  53 ± 2
B[C@]1(C)C[C@H]([SiH3])[C@H]1C  62 ± 2

---

C=C/C(N=C=C=C=CC)=N/C  0
CC=C=C=C=NC1=CCN1C  79 ± 3
C/C=C1\C#C[N-]C2=CC[N+]21C  218 ± 3

---

C/C=C(/C)C(=O)NN  0
C/C=C/C(=N/N)OC  93 ± 2
C/C=C\C(=N\N)OC  106 ± 2
CC=C=C(NN)OC  213 ± 2

---

C=C(CC)C(C)=S  0
C=C(S)C(=C)CC  24 ± 2
CCC1CCC1=S  26 ± 2
C=C1SC1(C)CC  33 ± 2
CC/C(C)=C1\CS1  41 ± 2
CCC1=C(S)CC1  44 ± 2

---

CCN1N=C(N=O)S1  0
CC/N=N/C(=S)N=O  8 ± 9
O=N/C(S)=N/N1CC1  25 ± 9